Easiest computed reactions found for C=C[Si](C)(C)C, by partner (gas phase, electronic energies; reactants and products apart; closed-shell steps only; machine-learned potential)

| partner | products | barrier (kJ/mol) | reaction energy (kJ/mol) |
|---|---|---|---|
| furan | C[Si](C)(C)[C@@H]1C[C@H]2C=C[C@@H]1O2 | 91 ± 3 | -52 ± 3 |
| methylamine | CNCC[Si](C)(C)C | 183 ± 2 | -80 ± 2 |
| hydrogen cyanide | C=C.C[Si](C)(C)C#N | 235 ± 2 | -55 ± 2 |
| 1,3-butadiene | C[Si](C)(C)C1CC=CCC1 | 92 ± 3 | -175 ± 3 |
| aniline | C[Si](C)(C)CCC1C=CC=CC1=N | 177 ± 4 | 9 ± 4 |
| trimethylphosphine | CC(CP(C)C)[Si](C)(C)C | 274 ± 9 | -90 ± 3 |
| phosphaethene | C=PCC[Si](C)(C)C | 107 ± 3 | -116 ± 2 |